[1,3] hydrogen shift: 15 computed examples (gas phase, electronic energies; closed-shell steps only; from a machine-learned potential, ±0.6 kcal/mol)

(reaction energy; kcal/mol)
- CC1=NN(S)CON1 → CC1=[NH+]OCN([S-])N1: 22
- NNC(=O)S → N/N=C(/O)S: 12
- O=C1C[Si](F)(C=S)ON1 → OC1=NO[Si](F)(C=S)C1: 3
- CC(C)OP(=[NH2+])=C(N)[O-] → CC(C)OP(N)C(=N)O: 13
- COCCC=C=CC(N)=O → COCCC=C=CC(=N)O: 15
- OC=[SH+] → O=C[SH2+]: 20
- CS(=O)CC=C=CC=O → C[S+](O)/C=C/[C-]=C\C=O: 24
- BN(C(=C)O)C(=S)C(C)F → BN(C(C)=O)C(=S)C(C)F: -17
- SCC=C=Cc1cccs1 → S/C=C/C=C/c1cccs1: -17
- CC1=C(N[SiH3])N(N)[SiH2]C1=O → CC1C(=O)[SiH2]N(N)/C1=N\[SiH3]: 6
- CC=C=CC(=O)OC → C=C/C=C\C(=O)OC: -13
- C=CC=C=CCCCl → C=C/C=C\C=C\CCl: -15
- FC=C=CCC(F)(F)F → F/C=C/C=C/C(F)(F)F: -17
- CSCC=C=CS(C)=O → CS/C=C\C=C/S(C)=O: -13
- B1CCC2=NCC=C2O1 → B1CC=C2NCC=C2O1: 5